Isomers by computed energy, kJ/mol (gas phase, no zero-point energy; best shapes found; from a machine-learned potential)

C=C([SiH3])C(C)(C(C)=O)C(N)=O < C/C(C(N)=O)=C([SiH3])\C=C(/C)O < C[C@@]1(C(N)=O)C([SiH3])=C[C@@]1(C)O < C[C@@]12O[C@@H]1[C@@H]([SiH3])[C@@]2(C)C(N)=O < C[C@@H](O)/C=C(/[SiH3])[C@@]1(C)OC1=N
0, 9 ± 3, 60 ± 3, 110 ± 3, 179 ± 3

Cc1ccop1 < C1=CC2CP2O1 < CP=C=CC=O < CP1#CC=CO1
0, 77 ± 2, 186 ± 2, 243 ± 2

S[C@@H]1CO[C@@H](Br)N1 < OCC(S)/N=C/Br < [S-][C@@H]1CO[C@@H](Br)[NH2+]1
0, 43 ± 2, 118 ± 2

C#CC(=O)NC#N < C#C/C(O)=N\C#N < OC1=C=CN=C=N1
0, 19 ± 2, 154 ± 2

CSC#CCCC=O < CO/C=C/CC=C=S < COC1CCC1=C=S < COC1CCC#CS1 < C=[O+]C1CC/C1=C\[S-]
0, 28 ± 2, 47 ± 2, 143 ± 2, 220 ± 9

CCC/C=C(\P)C=O < CCCCC(=P)C=O < O=CC(P)C1CCC1 < CCCC1P/C1=C\O < C[C@@H]1C[C@H]1/C(P)=C\O < CCC/C=C1\PC1O
0, 1 ± 2, 39 ± 2, 62 ± 2, 66 ± 2, 92 ± 2

C=CC(=C)CCN=BC < C=CC(=C)CB(C)N=C < C=C[C@@H]1C[C@@H]1B(C)N=C
0, 4 ± 3, 44 ± 3

O=NC1=CCNC1 < C=NCC(=C)N=O < C1NCC2ON=C12 < [O-]NC1=CC[NH+]=C1 < [O-]/N=C1/CC=[NH+]C1
0, 48 ± 2, 59 ± 2, 87 ± 9, 114 ± 2

C=C1CC(Cl)(C=O)C(=O)S1 < C=C1C=CC(Cl)(OC=O)S1 < C=C1CC(Cl)=C(OC=O)S1 < O=CC[C@@]12C[C@]1(Cl)C(=O)S2 < C=C/C=C(/Cl)C(=S)OC=O
0, 28 ± 3, 51 ± 3, 95 ± 3, 102 ± 3

C[C@@H](Cl)[C@@]1(O)OCCC1=O < C[C@@H]1OCCC(=O)[C@@]1(O)Cl < O=C1CCOC1(O)CCCl < CC(Cl)C(=O)C(=O)CCO < C[C@@H](Cl)[C@@]12OCC[C@]1(O)O2 < C[C@@H](Cl)[C@@]1(O)[OH+]CC=C1[O-]
0, 8 ± 3, 10 ± 3, 44 ± 3, 77 ± 3, 241 ± 3